Computed reactions, easiest found (gas phase, no zero-point energy; products apart)

reaction, reaction energy, barrier (kcal/mol)
C[C@H]1[C@H]2CC[C@@H]1O2 >> C/C=C\CCC=O  -10 ± 1  55 ± 2
C[C@H]1[C@H]2CC[C@@H]1O2 >> C[C@H]1C=CC[C@@H]1O  -18 ± 1  69 ± 1
C[C@H]1[C@H]2CC[C@@H]1O2 >> C[C-]1[C@H]2CC[C@@H]1[OH+]2  78 ± 1  79 ± 1
O=C(CBr)[Si@H]1C[C@H]1O >> C[SiH](C=O)C(=O)CBr  -24 ± 1  45 ± 2
O=C(CBr)[Si@H]1C[C@H]1O >> O/C(CBr)=[Si-]/CC=[OH+]  18 ± 1  52 ± 1
O=C(CBr)[Si@H]1C[C@H]1O >> O.O=C(CBr)[SiH]1C=C1  13 ± 1  69 ± 1